Partners for C=CCCC(N)=O: lowest calculated barriers found (gas phase, electronic energies; reactants and products apart; ±0.6 kcal/mol)

- silane → C=CCCC(N)O[SiH3] (barrier 36.0 kcal/mol, reaction energy -23.9 kcal/mol)
- hydrogen cyanide → C=CCCC(=N)OC=N (barrier 29.3 kcal/mol, reaction energy 8.1 kcal/mol)
- dimethylamine → CC(CCC(N)=O)N(C)C (barrier 47.6 kcal/mol, reaction energy -21.0 kcal/mol)
- ethanol → C=CCCC(=O)OCC.N (barrier 39.5 kcal/mol, reaction energy -3.8 kcal/mol)
- hydrogen chloride → C=CCCC(N)(O)Cl (barrier 15.1 kcal/mol, reaction energy 6.4 kcal/mol)